Lowest calculated barriers found (gas phase, no zero-point energy; reactants and products apart; closed-shell steps only)

reactant: CC1=C(C=O)OO1.S=C1SNC1Cl
product: CC1=C(C(O)S[C-]2[S+]3NC23Cl)OO1
reaction energy: -6.0 ± 0.9 kcal/mol
barrier: 27.3 ± 0.9 kcal/mol

reactant: CC1=C(C=O)OO1.S=C1SNC1Cl
product: CC1=C([C@H](O)N2SC(=S)[C@H]2Cl)OO1
reaction energy: -12.0 ± 0.9 kcal/mol
barrier: 36.5 ± 0.9 kcal/mol

* * *

reactant: CC#Cc1cc(COC)n[nH]1
product: CC#CC1C=C(COC)N=N1
reaction energy: +33.2 ± 0.8 kcal/mol
barrier: 57.4 ± 0.8 kcal/mol

* * *

reactant: CCC#CC(C)(C=O)CC
product: CC=C=C1[C@H](O)[C@]1(C)CC
reaction energy: +26.5 ± 0.5 kcal/mol
barrier: 54.8 ± 0.4 kcal/mol

reactant: CCC#CC(C)(C=O)CC
product: C=C.CCC=C=C(C)C=O
reaction energy: +21.9 ± 0.5 kcal/mol
barrier: 55.3 ± 0.4 kcal/mol

reactant: CCC#CC(C)(C=O)CC
product: CCC1=C=C(CC)C(C)O1
reaction energy: +26.8 ± 0.4 kcal/mol
barrier: 68.1 ± 0.4 kcal/mol

reactant: CCC#CC(C)(C=O)CC
product: C=C(C#CCC)CC.C=O
reaction energy: +28.6 ± 0.4 kcal/mol
barrier: 77.4 ± 0.5 kcal/mol

* * *

reactant: Cc1cc(B(O)O)[nH]n1
product: Cc1cc(B(O)O)n[nH]1
reaction energy: +2.6 ± 0.6 kcal/mol
barrier: 54.8 ± 0.6 kcal/mol

reactant: Cc1cc(B(O)O)[nH]n1
product: CC1=CC(B(O)O)N=N1
reaction energy: +27.8 ± 0.6 kcal/mol
barrier: 57.3 ± 0.6 kcal/mol

reactant: Cc1cc(B(O)O)[nH]n1
product: CC1=N[NH+]=C(B([O-])O)C1
reaction energy: +46.0 ± 0.6 kcal/mol
barrier: 59.6 ± 0.6 kcal/mol

reactant: Cc1cc(B(O)O)[nH]n1
product: C=C1CC(=[B-](O)O)[NH+]=N1
reaction energy: +42.8 ± 0.6 kcal/mol
barrier: 107.2 ± 0.6 kcal/mol